Calculated reactions (gas phase, electronic energies; closed-shell steps only; ±1.3 kcal/mol)

reactant: O=c1cc(-c2ccc(C(F)(F)F)cc2)[nH]c(=O)[nH]1
product: N=C(C=C=O)c1ccc(C(F)(F)F)cc1.N=C=O
barrier: 66.9 kcal/mol

reactant: O=c1cc(-c2ccc(C(F)(F)F)cc2)[nH]c(=O)[nH]1
product: O=C1CC(c2ccc(C(F)(F)F)cc2)=NC(=O)N1
barrier: 86.5 kcal/mol